[R]C1=CC(=O)C=CC1=O with hydrogen bromide (addition): calculated barriers for 14 substituents R (gas phase, no zero-point energy; relative to separate molecules; lowest routes found; from a machine-learned potential, ±0.8 kcal/mol)

R = allyl: Br.C=CCC1=CC(=O)C=CC1=O → C=CCC1=CC(=O)C(Br)CC1=O

| R | barrier relative to R = H (kcal/mol) | reaction energy (kcal/mol) |
|---|---|---|
| dimethylphosphino | -0.7 | -15.7 |
| chloromethyl | 0.8 | -14.0 |
| difluoromethyl | 2.9 | -13.4 |
| fluoro | 0.4 | -13.9 |
| mercapto | -0.5 | -14.3 |
| vinyl | -0.7 | -14.2 |
| dimethylamino | -2.0 | -15.6 |
| H | 0.0 | -13.7 |
| propargyl | -0.4 | -14.5 |
| acetamido | 8.0 | -12.8 |
| methoxy | 2.3 | -14.3 |
| bromo | 0.3 | -13.9 |
| allyl | -0.4 | -13.8 |
| cyano | 1.2 | -13.5 |
(R = H: 41.7 kcal/mol)